Calculated barriers (gas phase, no zero-point energy; from a machine-learned potential, ±0.7 kcal/mol)

reactant: C=C(C)/C(C)=[C:1](/[OH:2])[SH:3]
product: C=C(C)C(C)=[C:1]=[S:3].[OH2:2]
bonds: broken C1–O2, S3–H4; formed O2–H4
barrier: 42.4 kcal/mol

reactant: C=C(C)/C(C)=[C:1](/[OH:2])[SH:3]
product: C=C(C)C(C)=[C:1]=[O:2].[SH2:3]
bonds: broken C1–S3, O2–H4; formed S3–H4
barrier: 49.5 kcal/mol


reactant: CC1CC([OH:1])=C1C=[NH:2]
product: CC1CC(=[O:1])/C1=C\[NH2:2]
bonds: broken O1–H3; formed N2–H3
barrier: 5.6 kcal/mol

reactant: C[CH:1]1C(C=N)=C(O)[CH2:2]1
product: C/[CH:1]=C(\C=N)C(O)=[CH2:2]
bonds: broken C1–C2
barrier: 38.9 kcal/mol

reactant: CC1C(C=N)=[C:2]([OH:3])[CH2:1]1
product: CC(C(C=N)=[C:2]=[O:3])[CH3:1]
bonds: broken C1–C2, O3–H4; formed C1–H4
barrier: 77.5 kcal/mol

reactant: CC1C(C=[NH:2])=C(O)[CH2:1]1
product: CC1/C(=C/[NH2:2])C(O)=[CH:1]1
bonds: broken C1–H3; formed N2–H3
barrier: 78.2 kcal/mol


reactant: C[NH:1]/[C:2](=C\CCS)[N:3]=C=[O:4]
product: C(#[N:3])[OH:4].C[N:1]=[C:2]=CCCS
bonds: broken N1–H5, C2–N3; formed O4–H5
barrier: 46.6 kcal/mol

reactant: CN/[C:1](=C\[CH2:2][CH2:3][SH:4])N=C=O
product: CN[CH:1](C=[CH2:2])N=C=O.[CH2:3]=[S:4]
bonds: broken C2–C3, S4–H5; formed C1–H5
barrier: 50.3 kcal/mol

reactant: C[NH:1]/C(=C\[CH2:2][CH2:3]S)N=C=O
product: C/[N:1]=C(/C=[CH2:2])N=C=O.S[CH3:3]
bonds: broken N1–H4, C2–C3; formed C3–H4
barrier: 63.2 kcal/mol

reactant: CN/[C:1](N=C=O)=[CH:2]\CC[SH:3]
product: CN[C@@H:1](N=C=O)[C@H:2]1CC[S:3]1
bonds: broken S3–H4; formed C1–H4, C2–S3
barrier: 71.0 kcal/mol

reactant: CN/C(N=[C:3]=O)=[CH:1]\C[CH2:2]S
product: CN/C(=N/[CH:3]=O)[C@@H:1]1C[C@@H:2]1S
bonds: broken C2–H4; formed C1–C2, C3–H4
barrier: 75.0 kcal/mol

reactant: CN/C(=C\[CH2:1][CH2:2][SH:3])N=C=O
product: CN/C(=C\[CH3:1])N=C=O.[CH2:2]=[S:3]
bonds: broken C1–C2, S3–H4; formed C1–H4
barrier: 77.7 kcal/mol